Easiest reactions found, calculated (gas phase, no zero-point energy; relative to separate molecules)

From C=[N+](C)[O-].c1c[nH]c(-c2cccs2)c1

| product | barrier (kcal/mol) | reaction energy (kcal/mol) | kind |
|---|---|---|---|
| CN(O)Cn1cccc1-c1cccs1 | 19.8 ± 1.0 | -19.6 ± 1.0 | addition |
| CN([O-])CC1C=CC(c2cccs2)=[NH+]1 | 22.2 ± 2.2 | +19.9 ± 2.2 | addition |